Computed reactions, easiest found (gas phase, electronic energies; reactants and products apart; closed-shell steps only)

**C#CC(=C)/N=C(/C)CO**
1. C#CC1(C)N=C(C)CO1; Ea = 43.8 ± 0.7 kcal/mol, reaction energy -17.0 ± 0.6 kcal/mol
2. C=C1N=C(C)C(O)C1=C; Ea = 48.2 ± 0.6 kcal/mol, reaction energy -38.9 ± 0.6 kcal/mol
3. C#C/C(CO)=N/C(=C)C; Ea = 56.7 ± 0.6 kcal/mol, reaction energy 2.0 ± 0.6 kcal/mol  ([1,5] shift of a group)
4. C=C(CO)N1C(=C)C1=C; Ea = 58.3 ± 0.6 kcal/mol, reaction energy 20.4 ± 0.6 kcal/mol

* * *

**O=C=C1N(CS)OC1(F)Cl**
1. O=C(F)/C(=N\CS)C(=O)Cl; Ea = 23.6 ± 2.1 kcal/mol, reaction energy -74.1 ± 0.7 kcal/mol
2. O=C(Cl)C1=C(F)ON1CS; Ea = 31.6 ± 0.7 kcal/mol, reaction energy -13.6 ± 0.7 kcal/mol  ([1,3] shift of a group)
3. O=CC1=[N+](C[S-])OC1(F)Cl; Ea = 39.2 ± 0.7 kcal/mol, reaction energy 27.7 ± 0.8 kcal/mol  ([1,5] hydrogen shift)
4. O=C=C1CN(S)OC1(F)Cl; Ea = 68.7 ± 0.7 kcal/mol, reaction energy -15.6 ± 0.7 kcal/mol

* * *

**CP1CCOCC1=S**
1. C=C(S)P(C)CC=O; Ea = 50.0 ± 0.6 kcal/mol, reaction energy 1.2 ± 0.6 kcal/mol
2. CP1CCOC=C1S; Ea = 53.0 ± 0.6 kcal/mol, reaction energy -3.2 ± 0.6 kcal/mol  ([1,3] hydrogen shift)
3. C/P=C/COCC=S; Ea = 69.8 ± 0.6 kcal/mol, reaction energy 30.4 ± 0.6 kcal/mol
4. CCP(C)C(=S)C=O; Ea = 88.9 ± 2.1 kcal/mol, reaction energy -0.3 ± 0.6 kcal/mol

* * *

**O=C(Cl)C1=NOO1**
1. O=NC(=O)C(=O)Cl; Ea = 16.9 ± 2.1 kcal/mol, reaction energy -43.2 ± 2.1 kcal/mol  (ring opening)
2. O=C=C(N=O)OCl; Ea = 33.5 ± 2.1 kcal/mol, reaction energy 10.7 ± 0.5 kcal/mol
3. O=NC1=C(Cl)OO1; Ea = 51.8 ± 2.1 kcal/mol, reaction energy 44.5 ± 0.5 kcal/mol  ([1,5] shift of a group)
4. O=c1oonc1Cl; Ea = 67.7 ± 0.6 kcal/mol, reaction energy -26.5 ± 0.5 kcal/mol

* * *

**CS/C(=C/N)SC(C)=O**
1. C=C=O.CSC(=S)CN; Ea = 59.2 ± 0.6 kcal/mol, reaction energy 29.6 ± 0.6 kcal/mol  (loss of ketene)
2. CSC(C=N)SC(C)=O; Ea = 64.2 ± 0.7 kcal/mol, reaction energy 4.9 ± 0.6 kcal/mol  ([1,3] hydrogen shift)

* * *

**C1=NCC2=COCC12**
1. O=C[C@@]12CN=C[C@@H]1C2; Ea = 58.0 ± 2.1 kcal/mol, reaction energy -5.8 ± 0.6 kcal/mol  ([1,3] shift of a group)
2. C1=N[C@@H]2[C@@H]3OC[C@H]1[C@H]23; Ea = 70.1 ± 0.6 kcal/mol, reaction energy 6.2 ± 0.6 kcal/mol
3. [C]1NCC2=COCC12; Ea = 76.5 ± 0.6 kcal/mol, reaction energy 31.8 ± 0.6 kcal/mol  ([1,2] hydrogen shift)
4. C1=C2C[N-]C=C2C[OH+]1; Ea = 76.5 ± 0.6 kcal/mol, reaction energy 65.5 ± 0.6 kcal/mol  (hydrogen shift)

* * *

**COC/C(F)=C\S**
1. C=C(F)C=S.CO; Ea = 31.2 ± 0.5 kcal/mol, reaction energy 11.4 ± 0.5 kcal/mol  (loss of methanol)
2. C=C(F)CS.C=O; Ea = 52.4 ± 0.6 kcal/mol, reaction energy 7.3 ± 0.5 kcal/mol  (loss of formaldehyde)
3. COCC#CS.F; Ea = 72.7 ± 0.5 kcal/mol, reaction energy 25.4 ± 0.5 kcal/mol  (loss of hydrogen fluoride)
4. COC=C=CS.F; Ea = 78.3 ± 0.5 kcal/mol, reaction energy 21.8 ± 0.5 kcal/mol  (loss of hydrogen fluoride)

* * *

**CC(BO)C(C)(C)O**
1. BO.C=CC(C)(C)O; Ea = 47.4 ± 0.6 kcal/mol, reaction energy 32.8 ± 0.6 kcal/mol
2. B=O.CCC(C)(C)O; Ea = 67.3 ± 0.6 kcal/mol, reaction energy 9.9 ± 0.6 kcal/mol
3. CCC(C)(C)OBO; Ea = 67.9 ± 0.6 kcal/mol, reaction energy -32.0 ± 0.6 kcal/mol
4. CC(C)=O.CCBO; Ea = 81.0 ± 0.6 kcal/mol, reaction energy 8.7 ± 0.6 kcal/mol  (loss of acetone)
5. C.CC(=O)C(C)BO; Ea = 85.3 ± 0.6 kcal/mol, reaction energy 2.7 ± 0.6 kcal/mol  (loss of methane)

* * *

**CCC(F)(OC)/C(C)=N/C**
1. C/C=C(OC)\C(C)=N\C.F; Ea = 52.1 ± 0.7 kcal/mol, reaction energy 19.3 ± 0.7 kcal/mol  (loss of hydrogen fluoride)
2. C=O.CC/C(F)=C(/C)NC; Ea = 61.1 ± 0.7 kcal/mol, reaction energy 24.7 ± 0.7 kcal/mol  (loss of formaldehyde)
3. C=N/C(C)=C(\CC)OC.F; Ea = 70.9 ± 0.7 kcal/mol, reaction energy 23.3 ± 0.7 kcal/mol  (loss of hydrogen fluoride)

* * *

**CC#CNCS.F[C@H]1[C@H]2C[C@@H]12**
1. C[C@@H]([C]NCS)[C@@]12C[C@@H]1[C@@H]2F; Ea = 60.0 ± 0.8 kcal/mol, reaction energy -10.3 ± 0.8 kcal/mol  (addition)

* * *

**C=C=CN(C)S.C[C@@H](F)[C@@H](O)Br**
1. C/C(=C\N(C)S)O[C@@H](Br)[C@@H](C)F; Ea = 51.3 ± 0.8 kcal/mol, reaction energy -26.3 ± 0.8 kcal/mol  (addition)

* * *

**C1O[SiH2]1.O=NC1CCS1**
1. C1C[C@@H](NO[Si@@H]2CO2)S1; Ea = 10.7 ± 0.7 kcal/mol, reaction energy -59.2 ± 0.7 kcal/mol  (addition)
2. C1ON2OC2CCS[SiH2]1; Ea = 33.7 ± 0.7 kcal/mol, reaction energy -15.8 ± 0.7 kcal/mol
3. O=NCO[SiH2]C1CCS1; Ea = 35.8 ± 0.6 kcal/mol, reaction energy -43.6 ± 0.7 kcal/mol